Calculated reaction path (gas phase, no zero-point energy; ±0.6 kcal/mol)

c1cc(C2CC2)n[nH]1 → c1cc(C2CC2)[nH]n1 ([1,5] hydrogen shift)

16
reactant, positions in Å
C -0.490 -1.719 -0.461
C -1.770 -1.671 -0.963
N -2.170 -0.387 -0.853
N -1.237 0.413 -0.305
C -0.204 -0.393 -0.065
C 1.044 0.118 0.526
C 1.007 1.348 1.395
C 1.617 1.424 0.030
H 0.150 -2.579 -0.388
H -2.408 -2.430 -1.378
H -3.053 0.006 -1.115
H 1.756 -0.648 0.795
H 1.664 1.376 2.251
H 0.036 1.801 1.528
H 1.048 1.926 -0.738
H 2.690 1.504 -0.049

16
transition state, 49.7 kcal/mol above the reactant
C -0.573 -1.765 -0.295
C -1.886 -1.756 -0.737
N -2.438 -0.537 -0.621
N -1.366 0.336 -0.121
C -0.272 -0.442 0.015
C 1.015 0.125 0.450
C 1.035 1.389 1.268
C 1.487 1.426 -0.156
H 0.087 -2.612 -0.219
H -2.480 -2.572 -1.116
H -1.923 0.410 -1.225
H 1.774 -0.612 0.665
H 1.780 1.468 2.044
H 0.071 1.822 1.493
H 0.828 1.886 -0.876
H 2.543 1.524 -0.359

16
product, 1.4 kcal/mol relative to the reactant
C -0.597 -1.859 -0.146
C -1.958 -1.864 -0.515
N -2.437 -0.635 -0.654
N -1.381 0.158 -0.374
C -0.255 -0.528 -0.064
C 1.020 0.117 0.281
C 1.037 1.390 1.092
C 1.418 1.424 -0.358
H 0.047 -2.701 0.035
H -2.606 -2.707 -0.683
H -1.506 1.152 -0.417
H 1.817 -0.585 0.475
H 1.820 1.504 1.826
H 0.081 1.802 1.379
H 0.723 1.861 -1.059
H 2.458 1.562 -0.609

Bond lengths, start to saddle to product (Å; atoms in order): N3-H11 1.00, 1.24, 2.03; N4-H11 2.03, 1.24, 1.00


O=C=NC1(CS)CC1 → CCC1=NC(=O)SC1

15
reactant, positions in Å
O -2.745 0.015 2.219
C -1.728 -0.218 1.694
N -0.655 -0.599 1.284
C 0.209 -0.181 0.233
C 0.379 1.305 0.077
S -1.160 2.179 -0.308
C 0.253 -1.046 -0.995
C 1.399 -1.055 -0.011
H 0.727 1.742 1.014
H 1.124 1.511 -0.689
H -1.408 1.532 -1.454
H -0.397 -1.906 -1.013
H 0.404 -0.553 -1.944
H 1.499 -1.919 0.627
H 2.322 -0.577 -0.302

15
transition state, 48.2 kcal/mol above the reactant
O -2.714 0.310 1.966
C -1.668 0.192 1.446
N -0.603 -0.529 1.359
C 0.347 -0.120 0.457
C 0.481 1.370 0.284
S -1.226 1.786 -0.132
C 0.061 -0.761 -1.129
C 1.230 -1.090 -0.144
H 0.785 1.839 1.217
H 1.166 1.628 -0.519
H -0.825 0.335 -0.903
H -0.655 -1.567 -1.204
H 0.430 -0.340 -2.058
H 1.220 -2.082 0.282
H 2.192 -0.740 -0.491

15
product, -25.2 kcal/mol relative to the reactant
O -2.810 0.471 2.353
C -1.844 0.658 1.679
N -0.943 -0.360 1.251
C 0.005 0.098 0.530
C 0.078 1.579 0.256
S -1.356 2.278 1.065
C 0.551 -1.285 -1.459
C 1.023 -0.807 -0.083
H 1.003 1.980 0.670
H 0.072 1.772 -0.818
H 0.359 -0.445 -2.124
H -0.365 -1.863 -1.363
H 1.311 -1.912 -1.921
H 1.171 -1.659 0.576
H 1.970 -0.275 -0.182

Bond lengths, start to saddle to product (Å; atoms in order): C4-C7 1.50, 1.73, 2.48; S6-H11 1.34, 1.69, 4.53; C2-S6 3.17, 2.29, 1.80; C7-H11 3.10, 1.43, 1.09


Cc1cc(-c2ccco2)n[nH]1 → Cc1cc(-c2ccco2)[nH]n1 ([1,5] hydrogen shift)

19
reactant, positions in Å
C 0.547 0.399 0.993
C 1.715 -0.276 1.269
N 1.852 -1.188 0.277
N 0.860 -1.157 -0.631
C 0.057 -0.189 -0.195
C 2.700 -0.143 2.376
C -1.151 0.144 -0.918
C -1.747 -0.367 -2.028
C -2.935 0.402 -2.232
C -2.969 1.317 -1.232
O -1.889 1.175 -0.417
H 0.106 1.199 1.559
H 2.597 -1.849 0.156
H 3.703 0.046 1.993
H 2.420 0.687 3.018
H 2.735 -1.046 2.986
H -1.376 -1.186 -2.616
H -3.664 0.290 -3.013
H -3.656 2.099 -0.967

19
transition state, 49.6 kcal/mol above the reactant
C 0.487 0.245 1.105
C 1.640 -0.460 1.420
N 1.862 -1.437 0.516
N 0.809 -1.314 -0.497
C 0.047 -0.272 -0.109
C 2.564 -0.283 2.577
C -1.073 0.151 -0.919
C -1.614 -0.318 -2.075
C -2.714 0.543 -2.376
C -2.755 1.464 -1.383
O -1.762 1.244 -0.482
H 0.028 1.036 1.673
H 2.021 -1.131 -0.670
H 3.580 -0.102 2.231
H 2.251 0.560 3.189
H 2.578 -1.176 3.198
H -1.269 -1.174 -2.626
H -3.383 0.483 -3.217
H -3.396 2.301 -1.177

19
product, 1.2 kcal/mol relative to the reactant
C 0.493 0.279 1.178
C 1.616 -0.500 1.523
N 1.939 -1.340 0.543
N 1.029 -1.105 -0.422
C 0.140 -0.140 -0.089
C 2.399 -0.473 2.792
C -0.934 0.272 -0.960
C -1.436 -0.207 -2.132
C -2.522 0.655 -2.483
C -2.595 1.584 -1.500
O -1.634 1.369 -0.563
H 0.001 1.036 1.764
H 1.090 -1.611 -1.285
H 3.455 -0.302 2.591
H 2.039 0.319 3.444
H 2.311 -1.420 3.322
H -1.091 -1.071 -2.673
H -3.159 0.587 -3.346
H -3.239 2.425 -1.325

Bond lengths, start to saddle to product (Å; atoms in order): N3-H13 1.00, 1.24, 2.03; N4-H13 2.03, 1.24, 1.00